Lowest calculated barriers found (gas phase, no zero-point energy; reactants and products apart; closed-shell steps only; machine-learned potential)

reaction, reaction energy, barrier (kcal/mol)
CC(C)SC(C)(O)O >> CC(=O)O.CC(C)S  -5.3 ± 0.6  34.8 ± 0.6
CC(C)SC(C)(O)O >> CC(=O)SC(C)C.O  -3.0 ± 0.6  40.3 ± 0.6
CC(C)SC(C)(O)O >> C=CC.CC(O)(O)S  +23.6 ± 0.6  67.6 ± 0.6
CC(C)SC(C)(O)O >> C=C(O)SC(C)C.O  +17.5 ± 0.6  73.1 ± 0.6
CC(C)SC(C)(O)O >> C.CC(C)SC(=O)O  -8.7 ± 0.6  81.9 ± 0.6
C[C@@H]1C=C=CC[C@H]1CN >> C[C@H]1[C@H]2CC=[C-][C@@H]1[NH2+]C2  +21.8 ± 0.7  28.8 ± 0.6
C[C@@H]1C=C=CC[C@H]1CN >> C[C@@H]1C=[C-][C@@H]2C[C@H]1C[NH2+]2  +21.8 ± 0.7  42.1 ± 2.1
C[C@@H]1C=C=CC[C@H]1CN >> C#CCCC(C=C)CN  -5.7 ± 0.6  47.5 ± 0.6
C[C@@H]1C=C=CC[C@H]1CN >> C[C@]12CC1=CC[C@H]2CN  +6.2 ± 0.6  52.4 ± 0.6
C[C@@H]1C=C=CC[C@H]1CN >> C=C1CC=C=CC1C.N  +12.6 ± 0.6  67.8 ± 0.6
C[C@@H]1C=C=CC[C@H]1CN >> C[C@H]1[C@H]2CC=C[C@@H]1NC2  -48.6 ± 0.6  68.7 ± 2.1
C[C@@H]1C=C=CC[C@H]1CN >> NC[C@@H]1C[C@@H]2C=C[C@H]1C2  -43.0 ± 0.6  83.4 ± 0.6
CC[Si]1(/C=N\C)CO1 >> C=N/C=[Si](/CC)OC  +2.5 ± 0.6  54.4 ± 0.6
CC[Si]1(/C=N\C)CO1 >> CC[Si](=C=NC)CO  +31.8 ± 0.6  61.2 ± 0.6
CC[Si]1(/C=N\C)CO1 >> [CH]O[SiH](/C=N\C)CC  +39.9 ± 0.6  65.5 ± 0.6
CC[Si]1(/C=N\C)CO1 >> CC[Si]1([C]NC)CO1  +29.6 ± 0.6  76.8 ± 0.6
C#CN1CC(O)=C=N1 >> C#CN1CC1(O)C#N  -53.4 ± 0.6  11.9 ± 2.1
C#CN1CC(O)=C=N1 >> C#CN1CC(=O)C=N1  -62.6 ± 0.6  20.8 ± 0.6
CC(C)(P)CS.FOOC1OS1 >> CC(C)(P)CSOOC1OS1.F  -68.8 ± 0.8  19.3 ± 0.8
CC(C)C[Si](C)(C)Cl >> C=[Si](C)CC(C)C.Cl  +80.1 ± 0.6  79.2 ± 0.6
CC(C)C[Si](C)(C)Cl >> C.C[C@H]1C[Si@](C)(Cl)C1  +24.0 ± 0.6  91.6 ± 0.6
CC(C)C[Si](C)(C)Cl >> C.CC(C)/C=[Si](/C)Cl  +54.0 ± 0.6  97.2 ± 0.6
CC(C)C[Si](C)(C)Cl >> CC(C)[Si](C)(C)CCl  +36.0 ± 0.6  99.1 ± 0.6
CN[C@@]1(S)N[C@H]1C(N)=O >> C/N=C(\S)N/C=C(/N)O  +0.9 ± 0.6  18.5 ± 0.7
CN[C@@]1(S)N[C@H]1C(N)=O >> CNC(=S)C(N)C(N)=O  -36.3 ± 0.6  26.2 ± 0.6
CN[C@@]1(S)N[C@H]1C(N)=O >> C[NH2+][C@@]1([S-])N[C@H]1C(N)=O  +7.8 ± 0.6  28.2 ± 0.6
CN[C@@]1(S)N[C@H]1C(N)=O >> C/N=C(\S)C(N)C(N)=O  -22.4 ± 0.6  30.1 ± 0.6
CN[C@@]1(S)N[C@H]1C(N)=O >> CN[C@@]1(S)N[C@H]1C(=N)O  +12.9 ± 0.6  51.0 ± 0.6
CP[C@@H](Cl)O[C@@](C)(N)[C@@H](C)S >> C/P=C/O[C@@](C)(N)[C@@H](C)S.Cl  +16.0 ± 0.8  32.1 ± 0.8
CP[C@@H](Cl)O[C@@](C)(N)[C@@H](C)S >> C/P=C\Cl.C[C@@H](S)[C@](C)(N)O  +13.8 ± 0.8  62.3 ± 0.8
CP[C@@H](Cl)O[C@@](C)(N)[C@@H](C)S >> C=C[C@](C)(N)O[C@H](Cl)PC.S  +23.3 ± 0.8  71.4 ± 0.8
CP[C@@H](Cl)O[C@@](C)(N)[C@@H](C)S >> CPC(Cl)O/C(C)=C(\C)S.N  +18.7 ± 0.8  73.9 ± 0.8
CP[C@@H](Cl)O[C@@](C)(N)[C@@H](C)S >> CC(S)C(C)(N)O[PH](C)=CCl  +8.1 ± 0.8  74.4 ± 2.2
CP[C@@H](Cl)O[C@@](C)(N)[C@@H](C)S >> C=C(O[C@H](Cl)PC)[C@@H](C)S.N  +22.2 ± 0.8  74.9 ± 0.8
CCC(C)(CN=O)S[SiH3] >> CCC1(C)CNO[SiH2]S1  -51.4 ± 0.6  32.3 ± 2.1
CCC(C)(CN=O)S[SiH3] >> C=C(CC)S[SiH3].C=NO  +9.9 ± 0.6  47.2 ± 0.6
CCC(C)(CN=O)S[SiH3] >> C/C=C(/C)S[SiH3].C=NO  +7.2 ± 0.6  48.9 ± 0.6
CCC(C)(CN=O)S[SiH3] >> C=C(CC)CN=O.[SiH3]S  +21.1 ± 0.6  61.9 ± 0.6
CCC(C)(CN=O)S[SiH3] >> C/C=C(/C)CN=O.[SiH3]S  +19.3 ± 0.6  63.3 ± 0.6
CCC(C)(CN=O)S[SiH3] >> CCC(CN=O)CS[SiH3]  +1.6 ± 0.6  80.9 ± 0.8
C=C[C@@H]1S[C@H]1CO >> C=CC(C=S)CO  +5.2 ± 0.5  52.3 ± 0.5
C=C[C@@H]1S[C@H]1CO >> C=C/C(S)=C/CO  +2.0 ± 0.5  59.8 ± 2.1
C=C[C@@H]1S[C@H]1CO >> C=CC(S)/C=C/O  +4.0 ± 0.5  64.6 ± 0.5
C=C[C@@H]1S[C@H]1CO >> C=C[C@H]1C[C@@H](O)S1  -1.2 ± 0.5  67.9 ± 0.5
CC(=N)C#CCN >> C=C(N)C#CCN  +3.7 ± 0.5  67.5 ± 0.5
CC(=N)C#CCN >> CC(N)=C=C=CN  +7.0 ± 0.5  73.2 ± 0.5
CC(=N)C#CCN >> C#CC(C)=N.C=N  +25.1 ± 0.5  77.1 ± 0.5
CC(=N)C#CCN >> CC(N)=C=C1CN1  +25.2 ± 0.5  80.7 ± 0.7
CC(=N)C#CCN >> C#CCN.CC#N  +8.3 ± 0.5  86.3 ± 0.5
CC(=N)C#CCN >> C.N#CC#CCN  +5.9 ± 0.5  91.2 ± 2.1
CC(=N)C#CCN >> CC(=N)/C=C1\CN1  +5.0 ± 0.5  92.5 ± 0.5
CC1(C)C[C@@H](CCl)[C@@H]1N >> CC(C)(C=N)CCCCl  -4.1 ± 0.6  64.7 ± 2.1
CC1(C)C[C@@H](CCl)[C@@H]1N >> C=CCCl.CC(C)=CN  +22.8 ± 0.6  65.1 ± 2.1
CC1(C)C[C@@H](CCl)[C@@H]1N >> C=C(C)[C@@H](N)[C@@H](C)CCl  +1.1 ± 0.6  72.3 ± 2.1
CC1(C)C[C@@H](CCl)[C@@H]1N >> CC(C)CC(C=N)CCl  -3.0 ± 0.6  87.8 ± 0.6